Computed reactions, easiest found (gas phase, no zero-point energy; products apart; machine-learned potential)

{"reactant": "CC(=O)C1(C)NCC1=O", "reactions_kj_mol": [{"product": "C/C(O)=C(\\C)NC=C=O", "reaction_energy": 81, "barrier": 224, "error": 3}, {"product": "C=C=O.CC(=N)C(C)=O", "reaction_energy": 57, "barrier": 235, "error": 3, "type": "retro-[2+2] cycloaddition"}, {"product": "C/C(O)=C(\\C)C(=O)C=N", "reaction_energy": -30, "barrier": 278, "error": 9}, {"product": "C=C(NCC=O)C(C)=O", "reaction_energy": 2, "barrier": 301, "error": 3}, {"product": "CC(=O)[C@@]1(C)N2C[C@]21O", "reaction_energy": 144, "barrier": 322, "error": 3}]}